Calculated reaction energies (gas phase, no zero-point energy; reactants and products apart; ±0.7 kcal/mol)

C(=[CH:1]/c1cccs1)/[OH:2].c1c[cH:3][cH:4][nH]1>>C1=C[CH2:3][C@H:4]([C@@H:1](C=[O:2])c2cccs2)N1
broken O2–H5; formed C1–C4, H5–C3
ΔE -5.8 kcal/mol

---

C=CC/[CH:1]=[CH:2]\O.[BrH:3]>>C=CC[CH2:1][CH:2](O)[Br:3]
broken Br3–H4; formed C1–H4, C2–Br3
ΔE -20.0 kcal/mol

O/C=C\C[CH:1]=[CH2:2].[BrH:3]>>O/C=C\C[CH:1]([CH3:2])[Br:3]
broken Br3–H4; formed C1–Br3, C2–H4
ΔE -23.8 kcal/mol

O/C=C\C[CH:1]=[CH2:2].[BrH:3]>>O/C=C\C[CH2:1][CH2:2][Br:3]
broken Br3–H4; formed C1–H4, C2–Br3
ΔE -23.1 kcal/mol

C=CC/[CH:1]=[CH:2]\O.[BrH:3]>>C=CC[CH:1]([CH2:2]O)[Br:3]
broken Br3–H4; formed C1–Br3, C2–H4
ΔE -18.4 kcal/mol

---

O/[CH:2]=[CH:1]/C(F)(F)F.[N+](=[NH:3])=[N-:4]>>O[C@H:2]1[C@H:1](C(F)(F)F)[NH:3]N=[N:4]1
formed C1–N3, C2–N4
ΔE -22.2 kcal/mol

FC(F)(F)/[CH:1]=C/[OH:2].[N+](=[NH:3])=[N-:4]>>FC(F)(F)[CH:1](C=[O:2])/[N:4]=N\[NH2:3]
broken O2–H5; formed C1–N4, H5–N3
ΔE -8.5 kcal/mol

O/[CH:2]=[CH:1]/C(F)(F)F.[N+](=[NH:3])=[N-:4]>>O[CH:2]([CH2:1]C(F)(F)F)[N:4]=[N+]=[N-:3]
broken N3–H5; formed C1–H5, C2–N4
ΔE -19.9 kcal/mol

FC(F)(F)/[CH:1]=C/[OH:2].[N-]=[N+:4]=[NH:3]>>[N-]=[N+:4]([CH:1](C=[O:2])C(F)(F)F)[NH2:3]
broken O2–H5; formed C1–N4, H5–N3
ΔE 20.4 kcal/mol

O/[CH:2]=[CH:1]/C(F)(F)F.[N+](=[NH:3])=[N-:4]>>O[CH2:2][CH:1](C(F)(F)F)[N:4]=[N+]=[N-:3]
broken N3–H5; formed C1–N4, C2–H5
ΔE -14.0 kcal/mol

---

C[P:3](C)(C)=[CH2:2].ClC/C=C\[OH:1]>>C[P:3](C)(C)([O:1]/C=C\CCl)[CH3:2]
broken O1–H4; formed O1–P3, H4–C2
ΔE -25.7 kcal/mol

C[P:3](C)(C)=[CH2:2].O/C=C\[CH2:1]Cl>>C[P:3](C)(C)([CH:1](Cl)/C=C\O)[CH3:2]
broken C1–H4; formed C1–P3, H4–C2
ΔE -2.3 kcal/mol

---

CP[CH:4]=C=[C:3](C)[CH:2](C)C=[CH2:1]>>CP[CH:4](C#[C:3]C)[CH2:1]/C=[CH:2]\C
broken C2–C3; formed C1–C4
ΔE 1.1 kcal/mol

CPC=[C:4]=C(C)[CH:3](C)[CH:2]=[CH2:1]>>CP/C=[CH:4]/C(C)=[CH:3]/C.[CH:1]#[CH:2]
broken C1–H5, C2–C3; formed C4–H5
ΔE 25.0 kcal/mol

CPC=[C:4]=C(C(C)[CH:2]=[CH2:1])[CH3:3]>>CP/C=[C:4]1/C(=[CH2:3])C(C)[CH2:2][CH2:1]1
broken C3–H5; formed C1–C4, C2–H5
ΔE -29.3 kcal/mol

CC(=C=C[PH:3]C)C(C)[CH:2]=[CH2:1]>>CC1=C=C[P:3](C)[CH2:1][CH2:2]C1C
broken P3–H4; formed C1–P3, C2–H4
ΔE -15.2 kcal/mol

CPC=C=C(C)[CH:2](C)C=[CH2:1]>>CPC=C=C(C)/[C:2](C)=C\[CH3:1]
broken C2–H3; formed C1–H3
ΔE -3.4 kcal/mol

---

C1OC1C([CH3:1])=[S:2].FC1C[CH:3]=[C:4]1Br>>F[C@H]1C[CH2:3][C@@:4]1(Br)[S:2]C([C@H]1CO1)=[CH2:1]
broken C1–H5; formed S2–C4, H5–C3
ΔE -21.7 kcal/mol

C[C:1](C1CO1)=[S:2].FC1[CH2:3]C=[C:4]1Br>>C[C@@H:1]([C@H]1CO1)[S:2][C@:4]1(Br)C=[CH:3][C@@H]1F
broken C3–H5; formed C1–H5, S2–C4
ΔE -17.6 kcal/mol

C1OC1C([CH3:1])=[S:2].FC1C[CH:3]=[C:4]1Br>>F[C@H]1C[CH2:3][C@:4]1(Br)[S:2]C([C@H]1CO1)=[CH2:1]
broken C1–H5; formed S2–C4, H5–C3
ΔE -22.4 kcal/mol

---

C[C:2]#C/C=[CH:1]/O.c1n[cH:4][cH:3][nH]1>>C[C:2]1=C=C[C@@H:1](O)[C@@H:3]2NC=N[C@H:4]12
formed C1–C3, C2–C4
ΔE 3.6 kcal/mol

C[C:2]#C/C=[CH:1]/O.c1n[cH:4][cH:3][nH]1>>C[C:2]1=C=C[C@@H:1](O)[C@H:3]2NC=N[C@@H:4]12
formed C1–C3, C2–C4
ΔE 4.1 kcal/mol

C[C:2]#C/C=[CH:1]/O.c1c[nH][cH:3]n1>>C[CH:2]=C=C[CH:1](O)[c:3]1ncc[nH]1
broken C3–H4; formed C1–C3, C2–H4
ΔE -21.9 kcal/mol

---

CC(=O)O/[CH:1]=[CH:2]\O.[FH:3]>>CC(=O)O[CH2:1][CH:2](O)[F:3]
broken F3–H4; formed C1–H4, C2–F3
ΔE -20.0 kcal/mol

CC(=O)O/[CH:1]=[CH:2]\O.[FH:3]>>CC(=O)O[CH:1]([CH2:2]O)[F:3]
broken F3–H4; formed C1–F3, C2–H4
ΔE -15.2 kcal/mol